Calculated reactions, lowest barriers found (gas phase, electronic energies; relative to separate molecules; products apart, ions in contact; closed-shell steps only; from a machine-learned potential)

Reactant: C/N=C/C#CC(N)(P)C(C)C
Product: CNC=C=C1PC1(N)C(C)C
Reaction energy: 6 ± 1 kcal/mol
Barrier: 38 ± 1 kcal/mol

Reactant: C/N=C/C#CC(N)(P)C(C)C
Product: C#C/C=N/C.CC(C)C(=N)P
Reaction energy: 20 ± 1 kcal/mol
Barrier: 61 ± 1 kcal/mol

Reactant: C/N=C/C#CC(N)(P)C(C)C
Product: CN=C=C=[C-]C([NH3+])(P)C(C)C
Reaction energy: 63 ± 1 kcal/mol
Barrier: 65 ± 1 kcal/mol

Reactant: C/N=C/C#CC(N)(P)C(C)C
Product: C/N=C/C=C1/PC1(N)C(C)C
Reaction energy: -14 ± 1 kcal/mol
Barrier: 73 ± 1 kcal/mol

Reactant: C/N=C/C#CC(N)(P)C(C)C
Product: C=NC=C=CC(N)(P)C(C)C
Reaction energy: 2 ± 1 kcal/mol
Barrier: 81 ± 1 kcal/mol

Reactant: C/N=C/C#CC(N)(P)C(C)C
Product: C/N=C/C#CC(N)=P.CCC
Reaction energy: 12 ± 1 kcal/mol
Barrier: 84 ± 1 kcal/mol

Reactant: O=C(C(F)=S)N1CCCO1
Product: O=CCC/N=C(\O)C(F)=S
Reaction energy: -23 ± 1 kcal/mol
Barrier: 53 ± 1 kcal/mol

Reactant: O=C(C(F)=S)N1CCCO1
Product: FC#[S+].O=C=NCCC[O-]
Reaction energy: 60 ± 2 kcal/mol
Barrier: 69 ± 2 kcal/mol

Reactant: CBC(C)(C)C=O
Product: BC.C=C(C)C=O
Reaction energy: 30 ± 1 kcal/mol
Barrier: 26 ± 1 kcal/mol

Reactant: CBC(C)(C)C=O
Product: C[BH2-]C(C)(C)C#[O+]
Reaction energy: 21 ± 1 kcal/mol
Barrier: 29 ± 1 kcal/mol

Reactant: CBC(C)(C)C=O
Product: CB1OCC1(C)C
Reaction energy: -30 ± 1 kcal/mol
Barrier: 33 ± 1 kcal/mol

Reactant: CBC(C)(C)C=O
Product: CBCC(C)C=O
Reaction energy: 0 ± 1 kcal/mol
Barrier: 45 ± 1 kcal/mol

Reactant: CBC(C)(C)C=O
Product: CC1OBC1(C)C
Reaction energy: -21 ± 1 kcal/mol
Barrier: 49 ± 1 kcal/mol

Reactant: CC1CC12CSC2
Product: C=C1CSC(C)C1
Reaction energy: -24 ± 1 kcal/mol
Barrier: 55 ± 2 kcal/mol

Reactant: CC1CC12CSC2
Product: C[C@H]1C[C@@]1(C)C=S
Reaction energy: -5 ± 1 kcal/mol
Barrier: 69 ± 2 kcal/mol

Reactant: CC1CC12CSC2
Product: C=CCC1CSC1
Reaction energy: -5 ± 1 kcal/mol
Barrier: 75 ± 2 kcal/mol

Reactant: CC1CC12CSC2
Product: C=C1CSCC1C
Reaction energy: -24 ± 1 kcal/mol
Barrier: 78 ± 2 kcal/mol

Reactant: CC1CC12CSC2
Product: CC(C)C1=CSC1
Reaction energy: -8 ± 1 kcal/mol
Barrier: 80 ± 2 kcal/mol

Reactant: CC1CC12CSC2
Product: CSCC1=C(C)C1
Reaction energy: 23 ± 1 kcal/mol
Barrier: 112 ± 1 kcal/mol

Reactant: C=C[C@H]1C(C)=C(C)[C@H]1C
Product: C=C/C=C(C)\C(C)=C\C
Reaction energy: -7 ± 1 kcal/mol
Barrier: 33 ± 1 kcal/mol

Reactant: C=C[C@H]1C(C)=C(C)[C@H]1C
Product: C=C/C(C)=C(C)\C=C/C
Reaction energy: -6 ± 1 kcal/mol
Barrier: 42 ± 1 kcal/mol

Reactant: C=C[C@H]1C(C)=C(C)[C@H]1C
Product: C=C1[C@@H]2CC[C@@]1(C)[C@H]2C
Reaction energy: -7 ± 1 kcal/mol
Barrier: 80 ± 2 kcal/mol

Reactant: O=C1CNOO1.OC1=C2CN2N1
Product: O=C1NN2C[C@]12[C@@]1(O)CNOO1
Reaction energy: -52 ± 1 kcal/mol
Barrier: 2 ± 1 kcal/mol

Reactant: NCCN(C=O)C=S
Product: OC1NCCN1C=S
Reaction energy: 1 ± 1 kcal/mol
Barrier: 50 ± 1 kcal/mol

Reactant: NCCN(C=O)C=S
Product: O=CNCCNC=S
Reaction energy: -7 ± 1 kcal/mol
Barrier: 58 ± 1 kcal/mol

Reactant: NCCN(C=O)C=S
Product: O=CN1CCNSC1
Reaction energy: 8 ± 1 kcal/mol
Barrier: 67 ± 1 kcal/mol

Reactant: NCCN(C=O)C=S
Product: C=CN.O/C=N/C=S
Reaction energy: 36 ± 1 kcal/mol
Barrier: 69 ± 1 kcal/mol

Reactant: NCCN(C=O)C=S
Product: C=S.NCCN=C=O
Reaction energy: 26 ± 1 kcal/mol
Barrier: 72 ± 1 kcal/mol

Reactant: NCCN(C=O)C=S
Product: C=CN.O=CNC=S
Reaction energy: 19 ± 1 kcal/mol
Barrier: 100 ± 1 kcal/mol

Reactant: NCCN(C=O)C=S
Product: C=N.CN(C=O)C=S
Reaction energy: 25 ± 1 kcal/mol
Barrier: 110 ± 1 kcal/mol

Reactant: CN(C)C#CC=O
Product: CN1CC1=C=CO
Reaction energy: 24 ± 1 kcal/mol
Barrier: 69 ± 1 kcal/mol